Computed reactions and their energies (gas phase, no zero-point energy; products apart; closed-shell steps only; ±0.7 kcal/mol)

COC(=O)CC(N)(C#N)C(C)=O
  C=C(O)OC.CC(=O)C(=N)C#N   reaction energy 46 kcal/mol
  COC(=O)C[C@@]1(C#N)N[C@@]1(C)O   reaction energy 18 kcal/mol
  C=C=O.COC(=O)CC(N)=C=N   reaction energy 53 kcal/mol
  CC(=O)C(N)(C#N)C=C=O.CO   reaction energy 45 kcal/mol


N#CC(N)(CO)c1ccc(Cl)cc1
  C=O.N#C/C(N)=C1/C=CC(Cl)=CC1   reaction energy 44 kcal/mol
  N#C[C@@]1(N)CO[C@@H]2C=C(Cl)C=C[C@H]21   reaction energy 31 kcal/mol


C[Si](C)(C)CC(N)(C#N)C(N)=O
  C[Si](C)(C)CC(N)(C#N)C(=N)O   reaction energy 14 kcal/mol
  C[Si](C)(C)CC(N)C#N.N=C=O   reaction energy 17 kcal/mol


N#CCC(N)(C#N)CC1CC1
  C=C=N.N#CC(=N)CC1CC1   reaction energy 45 kcal/mol
  C=CCCC(N)(C#N)CC#N   reaction energy -4 kcal/mol


CC(=O)NCC(N)C#N
  C/C(O)=N\CC(N)C#N   reaction energy 14 kcal/mol
  CC(=O)N[CH-]C([NH3+])C#N   reaction energy 53 kcal/mol
  C=NC(C)=O.N=C=CN   reaction energy 64 kcal/mol
  C=C(O)NCC(N)C#N   reaction energy 26 kcal/mol
  C.N#CC(N)CN=C=O   reaction energy 17 kcal/mol
  CNC(C)=O.N#CC=N   reaction energy 26 kcal/mol


CP(C)C(N)(C#N)CCN
  C=PC.N=C=C(N)CCN   reaction energy 58 kcal/mol
  CP(C)C1(N)CCNC1=N   reaction energy -10 kcal/mol
  CP(C)/C(C#N)=C\CN.N   reaction energy 11 kcal/mol
  CP(C)/C(C#N)=C/CN.N   reaction energy 10 kcal/mol